Computed reactions and their energies (electronic energies, gas phase; products apart; closed-shell steps only; from a machine-learned potential, ±0.7 kcal/mol)

# CN1CC(C)(N)CC1(S)S

| product | reaction energy (kcal/mol) |
|---|---|
| C[NH+]1CC(C)(N)CC1([S-])S | 14.6 |
| CN1CC(C)(N)C=C1S.S | 18.7 |
| CC1=CC(S)(S)N(C)C1.N | 15.3 |
| CN1[CH-]C(C)([NH3+])CC1(S)S | 67.1 |
| C/N=C(\S)CC(C)(N)CS | 3.8 |
| C.CN1CC(=N)CC1(S)S | 16.8 |
| CC(=N)CN(C)C(C)(S)S | 15.1 |
| CC(=N)CC(S)(S)N(C)C | 16.6 |

# C=C(Cl)C(=C=S)CS

| product | reaction energy (kcal/mol) |
|---|---|
| S=C1CC(Cl)=C1CS | -2.7 |
| C/C(Cl)=C1/CSC1=S | -20.5 |
| C=S.CC(Cl)=C=C=S | 34.4 |
| C=C(Cl)C#CS.C=S | 43.1 |
| C=C(Cl)C1CSC1=S | -13.8 |
| C/C(Cl)=C1/C(=S)C1S | 19.5 |

# COC(C)NCCCNO

| product | reaction energy (kcal/mol) |
|---|---|
| C/C=N/CCCNO.CO | 11.4 |
| COC(C)NCCC=N.O | -27.1 |
| CC=O.CNCCCNO | 8.1 |